Calculated reactions, lowest barriers found (electronic energies, gas phase; relative to separate molecules)

reactant: C#N.c1cc[nH]c1
product: C1=C[C@H]2N=C[C@@H]1N2
reaction energy: 0.99 ± 0.02 eV
barrier: 1.59 ± 0.02 eV

reactant: C#N.c1cc[nH]c1
product: N#CC1C=CCN1
reaction energy: 0.07 ± 0.02 eV
barrier: 1.95 ± 0.02 eV

reactant: C#N.c1cc[nH]c1
product: N#CC1CC=CN1
reaction energy: -0.12 ± 0.02 eV
barrier: 2.10 ± 0.02 eV

reactant: C#N.c1cc[nH]c1
product: N=CC1C=CN=C1
reaction energy: 0.39 ± 0.02 eV
barrier: 2.16 ± 0.02 eV

reactant: C#N.c1cc[nH]c1
product: C=NC1C=CN=C1
reaction energy: 0.85 ± 0.02 eV
barrier: 2.87 ± 0.02 eV

reactant: C#N.c1cc[nH]c1
product: N=Cn1cccc1
reaction energy: -0.44 ± 0.02 eV
barrier: 2.95 ± 0.02 eV

reactant: C#N.c1cc[nH]c1
product: N=Cc1ccc[nH]1
reaction energy: -0.76 ± 0.02 eV
barrier: 3.16 ± 0.09 eV